[1,3] shift of a group, calculated reaction energy (gas phase, no zero-point energy; closed-shell steps only; from a machine-learned potential, ±0.6 kcal/mol)

(reaction energy; kcal/mol)
CCC1NC1=O | CCC1OC1=N | 3.1
NC(=C=S)C1CO1 | NC1=CCOC1=S | -50.3
CC1=C(C=C=S)[C@@]2(Cl)C[C@@H]12 | C[C@@]12C[C@@H]1C(Cl)=C2C=C=S | -2.7
C/N=C(\C)OC(F)(F)F | CC(=O)N(C)C(F)(F)F | -14.9
C=C1COC(OC)CO1 | COC1CCC(=O)CO1 | -22.8
O=C=C1O[C@@H]2CN2[C@H]1Cl | O=C1C(=O)[C@@H]2CN2[C@H]1Cl | -26.3